Easiest reactions found, calculated (gas phase, electronic energies; products apart; closed-shell steps only)

Reactions of CN1CCC(=O)N1C

| product | barrier (kcal/mol) | reaction energy (kcal/mol) |
|---|---|---|
| C=NCC/C(O)=N/C | 68.3 ± 0.6 | +0.6 ± 0.6 |
| C=NC(=O)CCNC | 72.0 ± 0.6 | +2.1 ± 0.6 |
| CN1CC=C(O)N1C | 76.1 ± 0.6 | +26.4 ± 0.6 |
| COC1=NN(C)CC1 | 76.7 ± 0.6 | +13.9 ± 0.6 |
| CN1CC=C([O-])[NH+]1C | 80.9 ± 0.6 | +36.5 ± 0.6 |
| C=NCCC(=O)NC | 84.3 ± 0.6 | -12.3 ± 0.6 |
| C/N=C1/CO1.C=NC | 85.2 ± 0.6 | +55.9 ± 0.6 |
| CN1[CH-]CC(=O)[NH+]1C | 89.7 ± 0.6 | +88.9 ± 0.6 |

Reactions of C/C=C\C=C(\CC)SCO

| product | barrier (kcal/mol) | reaction energy (kcal/mol) |
|---|---|---|
| C/C=C\CC(=S)CC.C=O | 39.6 ± 0.7 | +20.8 ± 0.7 |

Reactions of C=C(CPC)C(F)C(C)C

| product | barrier (kcal/mol) | reaction energy (kcal/mol) |
|---|---|---|
| CC(C)[C@@H](F)[C@@]1(C)CP1C | 54.7 ± 2.1 | -5.8 ± 0.7 |
| C=C(C=C(C)C)CPC.F | 61.4 ± 0.7 | +9.7 ± 0.7 |
| C=C(C)C(F)C(C)C.C=P | 71.2 ± 2.1 | +26.8 ± 0.7 |